[2,3] sigmatropic shift: 10 computed examples (gas phase, no zero-point energy; closed-shell steps only)

(reaction energy, barrier; kcal/mol)
- COC(=O)C/C=C/O[N+](=O)[O-] → COC(=O)CC(C=O)ON=O: -36.1 ± 0.8, 20.9 ± 2.1
- C#CC/C=C/O[N+](=O)[O-] → C#CCC(C=O)ON=O: -35.5 ± 0.7, 21.4 ± 2.1
- CN(C)C/C=C/O[N+](=O)[O-] → CN(C)CC(C=O)ON=O: -34.6 ± 0.7, 23.4 ± 2.1
- CC(=O)C/C=C/N[N+](=O)[O-] → CC(=O)CC(C=N)ON=O: -15.2 ± 0.7, 37.1 ± 0.7
- CCC/C=C/N[N+](=O)[O-] → CCCC(C=N)ON=O: -13.5 ± 0.6, 37.2 ± 0.7
- COC/C=C/N[N+](=O)[O-] → COCC(C=N)ON=O: -14.1 ± 0.7, 38.1 ± 0.7
- CC(C)(C)/C=C/C[N+](=O)[O-] → C=CC(ON=O)C(C)(C)C: +2.1 ± 0.7, 40.0 ± 0.7
- CC(=O)OC/C=C/N[N+](=O)[O-] → CC(=O)OCC(C=N)ON=O: -13.5 ± 0.8, 40.4 ± 0.9
- O=[N+]([O-])C/C=C/CF → C=CC(CF)ON=O: +1.4 ± 0.6, 40.7 ± 0.6
- NC(=O)/C=C/C[N+](=O)[O-] → C=CC(ON=O)C(N)=O: +2.5 ± 0.6, 42.8 ± 0.7